Isomers, calculated energies in eV (electronic energies, gas phase; best shapes found; machine-learned potential, ±0.02 eV)

O=C(Br)CC(F)(F)F  0.00
O/C(Br)=C\C(F)(F)F  0.77
O/C(Br)=C/C(F)(F)F  0.85